[1,4] hydrogen shift, calculated (electronic energies, gas phase; closed-shell steps only)

barrier, reaction energy in kcal/mol
CC(N)=C=C=C=N → CC([NH-])=C=CC#[NH+]: 56.0 ± 0.5, +28.2 ± 0.5
C/[NH+]=C1\[BH2-]SCC1O → C/N=C1\[BH2-][SH+]CC1O: 62.7 ± 0.6, +12.7 ± 0.6
CNC#CC(C)C#N → C=[NH+]/[C-]=C/C(C)C#N: 60.4 ± 0.6, +25.5 ± 0.6
C=C1N[C@H](Cl)[C@H]1Br → CC1=[NH+][C-](Cl)C1Br: 75.2 ± 0.5, +37.6 ± 0.5
O=C(Br)C(=S)C(=O)C1(S)CO1 → O=C(Br)/C([S-])=C(/O)C1(S)C=[O+]1: 68.8 ± 2.2, +45.1 ± 2.1
CCCC(=C=S)SCC → C/C=[S+]\C(=C\[S-])CCC: 39.9 ± 0.7, +20.2 ± 0.7
C=NC(=C=NC)N(C)O → C=[NH+]C(=C=NC)N(C)[O-]: 37.4 ± 2.1, +36.5 ± 2.2
C#CO/C=C/C(=O)Cl → C=[C-][O+]=C=CC(=O)Cl: 71.4 ± 0.6, +55.3 ± 0.6
COC(C)C(=C=NN)CO → CO[C@H](C)[C@H](C#[N+][NH-])CO: 63.5 ± 0.7, +10.1 ± 0.7
CC#CN(C)[SiH3] → C/C=[C-]/[N+](C)=[SiH2]: 45.9 ± 0.4, +27.5 ± 0.4
CN=C=C(C)O → C[NH+]=C=C(C)[O-]: 34.0 ± 0.4, +5.0 ± 0.4